Computed reactions, easiest found (electronic energies, gas phase; relative to the pair in contact; products in contact; ±0.04 eV)

reactant: F.O=S([O-])(Cl)=CCc1ccccc1
product: FCCc1ccccc1.O=S([O-])Cl
barrier: 0.98 eV
reaction energy: -1.00 eV

reactant: F.O=S([O-])(Cl)=CCc1ccccc1
product: O=S([O-])(Cl)=CCF.c1ccccc1
barrier: 4.63 eV
reaction energy: 0.91 eV

reactant: CC(=O)O.O=C1N=C([O-])C=C1Cl
product: CC(=O)OC1=CC(=O)NC1=O.[Cl-]
barrier: 0.88 eV
reaction energy: 0.10 eV